Loss of methylamine, calculated (gas phase, no zero-point energy; products apart; closed-shell steps only; machine-learned potential, ±0.6 kcal/mol)

(reaction energy; kcal/mol)
C/C(O)=C(/OCN)PS>>CC(=O)C(=O)PS.CN  6.7
C/C=N/[C@](N)(NC)[C@@H](C)O>>C=C/N=C(\N)C(C)O.CN  13.6
CNC(C)(C)[SiH3]>>C=C(C)[SiH3].CN  15.0
NCCPC(O)Cl>>C=PC(O)Cl.CN  25.7
NCC(O)(CO)CO>>CN.O=C(CO)CO  17.0